Calculated barriers (gas phase, electronic energies; ±0.6 kcal/mol)

CC(=O)C/C=C/N(C)C
→ CC([O-])/C=C\C=[N+](C)C: barrier 51.2 kcal/mol
→ CC1=CCC(N(C)C)O1: barrier 57.7 kcal/mol
→ C=C1CCC(N(C)C)O1: barrier 59.8 kcal/mol
→ C/C(O)=C\C=C\N(C)C: barrier 66.2 kcal/mol